Calculated reactions and barriers (gas phase, no zero-point energy; machine-learned potential)

reactant: CB[C:2]([SiH](C)[C:3]#C[CH2:4]C)=[CH2:1]
product: CB[C@:2]1([CH3:1])[Si@H](C)[C:3]1=C=[CH:4]C
bonds: broken C4-H5; formed C1-H5, C2-C3
barrier: 50.9 ± 0.7 kcal/mol
reaction energy: +21.1 ± 0.7 kcal/mol

reactant: C=C(BC)[SiH:1](C)[C:2]#[C:3]CC
product: C=C(BC)[Si:1]1(C)[CH:2]=[C:3]1CC
bonds: broken Si1-H4; formed Si1-C3, C2-H4
barrier: 76.1 ± 2.1 kcal/mol
reaction energy: +9.8 ± 0.7 kcal/mol

reactant: C=C(BC)[SiH](C)[C:1]#[C:2]C[CH3:3]
product: C=C(BC)[SiH](C)[CH:1]=[C:2]1C[CH2:3]1
bonds: broken C3-H4; formed C1-H4, C2-C3
barrier: 108.3 ± 0.7 kcal/mol
reaction energy: +15.5 ± 0.7 kcal/mol